Isomers by computed energy, kJ/mol (gas phase, electronic energies; best shapes found; ±3 kJ/mol)

| isomer | energy |
|---|---|
| NC(=O)C(=O)SC1=NNSC1 | 0 |
| N=C(O)C(=O)SC1=NNSC1 | 58 |
| NC1(O)C(=O)SC2=CSNN21 | 66 |
| N=NC(C=S)SC(=O)C(N)=O | 67 |
| C=C(/N=[NH+]/[S-])SC(=O)C(N)=O | 96 |

---

| isomer | energy |
|---|---|
| CCCCN(C)C=O | 0 |
| CN1CCCCC1O | 19 |
| CNCCCCC=O | 74 |